Computed reactions, easiest found (electronic energies, gas phase; relative to separate molecules; products apart, ions in contact; machine-learned potential)

From C/C=N/SC(C)(N)C(O)=S
* C/C=N/SC(C)(N)C(=O)S, Ea = 33.9 ± 0.7 kcal/mol, ΔE 0.5 ± 0.7 kcal/mol  ([1,3] hydrogen shift)
* CC(=N)C(O)=S.CCN=S, Ea = 54.6 ± 0.7 kcal/mol, ΔE 36.4 ± 2.1 kcal/mol
* CCN1SC(=O)C(C)(N)S1, Ea = 60.2 ± 0.7 kcal/mol, ΔE 0.6 ± 0.7 kcal/mol
* C/C=N/S[C@]1(C)N[C@@]1(O)S, Ea = 61.8 ± 0.7 kcal/mol, ΔE 27.1 ± 0.7 kcal/mol
* C.C/C=N/SC(=N)C(O)=S, Ea = 114.0 ± 0.7 kcal/mol, ΔE 18.6 ± 0.7 kcal/mol  (loss of methane)

---

From CC1=C(O)SC1.CO/N=C\CBr
* CON[C@H](CBr)[C@@]1(C)CSC1=O, Ea = 10.2 ± 0.8 kcal/mol, ΔE -37.8 ± 0.8 kcal/mol  (addition)
* CON[C@H](CBr)[C@]1(C)CSC1=O, Ea = 10.7 ± 0.8 kcal/mol, ΔE -37.5 ± 0.8 kcal/mol  (addition)

---

From COC1(OC)C=C1N
* COC(=C[C]N)OC, Ea = 19.3 ± 0.6 kcal/mol, ΔE -3.2 ± 0.6 kcal/mol  (ring opening)
* C=O.COC1=C(N)C1, Ea = 48.2 ± 0.6 kcal/mol, ΔE 24.3 ± 0.6 kcal/mol  (loss of formaldehyde)
* C=O.COC1=CC1N, Ea = 53.7 ± 0.6 kcal/mol, ΔE 22.5 ± 0.6 kcal/mol  (loss of formaldehyde)
* COC1=C(N)C1OC, Ea = 61.2 ± 0.6 kcal/mol, ΔE 8.0 ± 0.6 kcal/mol  ([1,3] shift of a group)
* COC.NC1=CC1=O, Ea = 76.5 ± 0.6 kcal/mol, ΔE -0.3 ± 0.6 kcal/mol

---

From C/N=C1/N=CC1=O.C/N=C\OCl
* C=N[C@H](OCl)[C@@H]1N/C(=N/C)C1=O, Ea = 26.8 ± 0.9 kcal/mol, ΔE -24.5 ± 0.8 kcal/mol  (addition)
* C=NC1(N(C)COCl)N=CC1=O, Ea = 34.5 ± 0.8 kcal/mol, ΔE -10.4 ± 0.8 kcal/mol  (addition)
* C=N[C@H](OCl)O[C@@H]1C=N/C1=N/C, Ea = 40.1 ± 0.8 kcal/mol, ΔE -2.9 ± 0.8 kcal/mol  (addition)

---

From O=C1N=C2CN2CO1
* [C-]#[N+]C(=O)OCN=C, Ea = 26.7 ± 0.6 kcal/mol, ΔE -6.7 ± 0.6 kcal/mol
* C=O.O=C=NC1=NC1, Ea = 31.3 ± 0.6 kcal/mol, ΔE 16.5 ± 0.6 kcal/mol  (retro-[4+2] cycloaddition)
* O=C=NC1CN1C=O, Ea = 55.8 ± 0.6 kcal/mol, ΔE -23.9 ± 0.6 kcal/mol

---

From C[C@H]1CC[C@H]1OC#CCl
* CC1C=CC1.O=C=CCl, Ea = 35.3 ± 0.6 kcal/mol, ΔE -8.2 ± 0.6 kcal/mol

---

From CN/C(C)=C(C)\C=C\O
* C/N=C(C)\C(C)=C/CO, Ea = 43.1 ± 0.6 kcal/mol, ΔE -0.2 ± 0.6 kcal/mol  ([1,5] hydrogen shift)
* C/N=C(\C)[C@]1(C)C[C@H]1O, Ea = 57.5 ± 0.7 kcal/mol, ΔE 6.0 ± 0.6 kcal/mol

---

From CC(=O)CCO[O-]
* C=C([O-])CCOO, Ea = 3.5 ± 0.3 kcal/mol, ΔE -7.9 ± 0.3 kcal/mol  ([1,6] hydrogen shift)
* C=C([O-])CC=O.O, Ea = 31.9 ± 0.3 kcal/mol, ΔE -68.4 ± 0.3 kcal/mol  (loss of water)

---

From NC(=O)CO[O-]
* N=C([O-])C=O.O, Ea = 30.4 ± 0.4 kcal/mol, ΔE -68.0 ± 0.4 kcal/mol  (loss of water)
* C=O.NC(=O)[O-], Ea = 34.7 ± 2.1 kcal/mol, ΔE -71.2 ± 0.4 kcal/mol  (loss of formaldehyde)
* N=C(O)CO[O-], Ea = 56.5 ± 0.4 kcal/mol, ΔE 23.9 ± 0.4 kcal/mol  ([1,3] hydrogen shift)

---

From CCC1=NON2CC12
* C=N/C=C(/CC)N=O, Ea = 38.6 ± 0.6 kcal/mol, ΔE -10.7 ± 0.6 kcal/mol
* CCC1=CC=NON1, Ea = 45.9 ± 0.7 kcal/mol, ΔE -6.9 ± 0.6 kcal/mol
* CC/C(N=O)=C1\CN1, Ea = 65.3 ± 0.6 kcal/mol, ΔE 6.4 ± 0.6 kcal/mol
* CCC(N=O)C1=NC1, Ea = 68.5 ± 2.1 kcal/mol, ΔE 9.2 ± 0.6 kcal/mol
* CC[C@H](N=O)[C@@H]1C=N1, Ea = 76.1 ± 0.8 kcal/mol, ΔE 10.4 ± 0.6 kcal/mol

---

From CO[C@H](C)[C@@H](N)C(C)(C)Cl
* C=C(C)[C@H](N)[C@@H](C)OC.Cl, Ea = 45.1 ± 0.7 kcal/mol, ΔE 20.1 ± 0.7 kcal/mol  (loss of hydrogen chloride)
* COC(C)C(N)=C(C)C.Cl, Ea = 52.0 ± 0.7 kcal/mol, ΔE 13.4 ± 0.7 kcal/mol  (loss of hydrogen chloride)
* CC(C)Cl.COC(C)C=N, Ea = 101.6 ± 0.7 kcal/mol, ΔE 18.3 ± 0.7 kcal/mol

---

From CC#C/C(SC)=C(/C)[SiH3]
* CC=C=C(SC)C(C)=[SiH2], Ea = 38.5 ± 0.6 kcal/mol, ΔE 20.2 ± 0.6 kcal/mol  ([1,5] hydrogen shift)
* C=S.CC=C=C=C(C)[SiH3], Ea = 51.4 ± 0.7 kcal/mol, ΔE 37.5 ± 0.6 kcal/mol
* CSC1=C=C(C)[SiH2]C1C, Ea = 65.7 ± 0.6 kcal/mol, ΔE 10.5 ± 0.7 kcal/mol
* C=C=C=C=C(C)[SiH3].CS, Ea = 69.4 ± 0.6 kcal/mol, ΔE 42.3 ± 0.7 kcal/mol  (loss of methanethiol)